Calculated reactions, lowest barriers found (gas phase, electronic energies; relative to separate molecules; ±2 kJ/mol)

From CN(C)CN=C=O.Cl

| product | barrier (kJ/mol) | reaction energy (kJ/mol) |
|---|---|---|
| CN(C)CNC(=O)Cl | 89 | -62 |
| CN(C)C/N=C(/O)Cl | 128 | 16 |